Calculated reactions, lowest barriers found (gas phase, electronic energies; reactants and products apart; from a machine-learned potential, ±0.5 kcal/mol)

reaction, barrier, reaction energy (kcal/mol)
C#CC/C(C)=C/ONC >> C#CCC(C)C=O.C=N  27.7  -26.3
CN.O=C(O)CO >> CNC(=O)CO.O  29.2  -6.8
CN.O=C(O)CO >> CNC(O)(O)CO  32.0  -1.1
CN.O=C(O)CO >> COC(N)(O)CO  71.4  +2.4
C=[N+](C)[O-].CO >> COCN(C)O  23.5  -14.6
C=[N+](C)[O-].CO >> CN(O)CCO  46.3  -21.8
C=[N+](C)[O-].CO >> C=NO.COC  67.9  -1.7